Isomers, calculated energies in kcal/mol (electronic energies, gas phase; best shapes found)

| isomer | energy |
|---|---|
| C/N=C\C(F)F | 0.0 |
| CN1[C@H](F)[C@H]1F | 16.1 ± 0.4 |
| CN[C]C(F)F | 32.6 ± 0.4 |
| CN(F)/C=C/F | 50.1 ± 0.4 |

| isomer | energy |
|---|---|
| C=C/C=N/CC(C)=O | 0.0 |
| C=C/C=N/CCC=O | 5.0 ± 0.6 |
| C=C/C=N/C=C\CO | 11.9 ± 0.6 |
| C/C=C\N=C\C1CO1 | 25.5 ± 0.6 |
| C=C/C=N/CC1CO1 | 28.0 ± 0.6 |
| C/C=C\N1CC12CO2 | 52.7 ± 0.6 |

| isomer | energy |
|---|---|
| CC(C)(N=O)C1CCCC1=S | 0.0 |
| CC(C)(N=O)C1=C(S)CCC1 | 1.6 ± 0.8 |
| CC1(C)C2=C(CCC2)S[NH+]1[O-] | 6.4 ± 0.8 |
| CC(C)([NH+]=O)C1=C([S-])CCC1 | 14.0 ± 0.8 |

| isomer | energy |
|---|---|
| CC(=O)C/N=C\C(F)F | 0.0 |
| OC/C=C/N=C\C(F)F | 14.9 ± 0.6 |
| FC(F)/C=N\CC1CO1 | 27.5 ± 0.6 |

| isomer | energy |
|---|---|
| C=NCc1ccccc1 | 0.0 |
| C1=C[C@H]2C=NC[C@H]2C=C1 | 11.3 ± 0.6 |
| C1=CC2C=NCC2=CC1 | 14.5 ± 0.7 |
| C=NC=C1C=CCC=C1 | 20.6 ± 0.6 |
| C=N/C=C1/C=CC=CC1 | 23.9 ± 0.6 |

| isomer | energy |
|---|---|
| C=C=CC(C)C(=C)N=C | 0.0 |
| C=C=CC(C)(C=C)N=C | 4.2 ± 0.6 |
| C#C[C@H]1[C@@H](C)[C@]1(C)N=C | 7.0 ± 0.6 |

| isomer | energy |
|---|---|
| ONC(=S)C(=S)Cl | 0.0 |
| O/N=C(/S)C(=S)Cl | 7.5 ± 0.5 |
| O/N=C(\[S-])C(=[SH+])Cl | 24.4 ± 2.1 |
| O=[NH+]C(=S)C([S-])Cl | 35.8 ± 2.1 |

| isomer | energy |
|---|---|
| CS(=O)(=O)CCCCC(=O)OO | 0.0 |
| C=S(=O)(O)CCCCC(=O)OO | 46.5 ± 0.8 |
| CS(=O)(O)=CCCCC(=O)OO | 47.2 ± 0.8 |
| CS1(=O)(O)CCC1CC(=O)OO | 59.2 ± 0.8 |

| isomer | energy |
|---|---|
| C=C=C(C#N)CC | 0.0 |
| C#CC(=C=N)CC | 26.1 ± 0.5 |
| C#CC1(CC)C=N1 | 43.9 ± 0.5 |

| isomer | energy |
|---|---|
| C=C/C(=C/C)C(=C)Br | 0.0 |
| C=C/C(=C\C)C(=C)Br | 1.0 ± 0.6 |
| C=CC1=C(Br)CC1C | 2.6 ± 0.6 |
| C=CCC(Br)=C=CC | 15.7 ± 0.6 |
| C=C[C@]12[C@H]([C@@H]1Br)[C@H]2C | 25.2 ± 0.6 |
| C=C[C@]12[C@H]([C@H]1C)[C@H]2Br | 25.4 ± 0.6 |
| C/C=C1/[C@@]2(Br)C[C@@]12C | 31.6 ± 0.6 |
| C[C@H]1C[C@]2(Br)CC=C12 | 35.3 ± 0.6 |